Computed barriers and reaction energies (electronic energies, gas phase; products apart; machine-learned potential)

C(=[CH2:1])[CH2:2][CH:3]1OCCC1=[S:4] → C([CH2:1][S:4]C1=[CH:3]OCC1)=[CH2:2] ([3,3] sigmatropic shift): broken C2-C3; formed C1-S4; barrier 27.2 ± 0.6 kcal/mol, reaction energy 3.5 ± 0.6 kcal/mol

C=CCC1OC[CH2:1]C1=[S:2] → C=CCC1OC[CH:1]=C1[SH:2] (rearrangement): broken C1-H3; formed S2-H3; barrier 57.4 ± 0.6 kcal/mol, reaction energy 3.8 ± 0.6 kcal/mol

C1CC(=[S:4])[CH:3](C[CH:2]=[CH2:1])O1 → C1CC2=[C:3](C[CH:2]([CH3:1])[S:4]2)O1 (rearrangement): broken C3-H5; formed C1-H5, C2-S4; barrier 58.6 ± 0.7 kcal/mol, reaction energy -13.8 ± 0.6 kcal/mol

C=CCC1C(=S)[CH2:2]C[O:1]1 → C=CCC1C([S-])=[CH:2]C[OH+:1]1 (hydrogen shift): broken C2-H3; formed O1-H3; barrier 64.9 ± 0.6 kcal/mol, reaction energy 47.8 ± 0.7 kcal/mol

C=C[CH2:1][CH:2]1C(=S)CC[O:3]1 → C=C/[CH:1]=[CH:2]/C(=S)CC[OH:3] (rearrangement): broken C1-H4, C2-O3; formed O3-H4; barrier 69.0 ± 0.6 kcal/mol, reaction energy 3.1 ± 0.6 kcal/mol


CC([SiH3])/[C:2](=N/[CH3:1])N(C)[CH:3]=C=[NH:4] → C[C@@H]([SiH3])[C@:2]1(N=[CH2:1])N(C)[CH2:3][C][NH:4]1 (rearrangement): broken C1-H5; formed C2-N4, C3-H5; barrier 50.9 ± 0.8 kcal/mol, reaction energy 11.7 ± 0.8 kcal/mol

C/N=C(/C(C)[SiH3])N([CH3:1])[CH:2]=C=[NH:3] → C/N=C(/C(C)[SiH3])N1[CH2:1][NH:3][C][CH2:2]1 (rearrangement): broken C1-H4; formed C1-N3, C2-H4; barrier 73.3 ± 0.8 kcal/mol, reaction energy 6.3 ± 0.8 kcal/mol


CCC([CH2:3][O:2][CH2:1]C)=[S:4] → CCC(=[CH2:3])[SH:4].C[CH:1]=[O:2] (loss of acetaldehyde): broken C1-H5, O2-C3; formed S4-H5; barrier 43.5 ± 0.6 kcal/mol, reaction energy 6.4 ± 0.6 kcal/mol

CCOCC(=[S:1])[CH2:2]C → CCOC/C([SH:1])=[CH:2]/C ([1,3] hydrogen shift): broken C2-H3; formed S1-H3; barrier 63.3 ± 0.6 kcal/mol, reaction energy 0.9 ± 0.6 kcal/mol

CCOC[C:1](=S)[CH2:2][CH3:3] → CCOC[CH:1]=S.[CH2:2]=[CH2:3] (loss of ethylene): broken C1-C2, C3-H4; formed C1-H4; barrier 68.1 ± 2.1 kcal/mol, reaction energy 31.8 ± 0.6 kcal/mol

CCC(=S)C[O:3][CH2:2][CH3:1] → CCC(=S)C[OH:3].[CH2:1]=[CH2:2] (loss of ethylene): broken C1-H4, C2-O3; formed O3-H4; barrier 71.3 ± 0.6 kcal/mol, reaction energy 15.8 ± 0.6 kcal/mol

CCC(=S)[CH2:3][O:2][CH2:1]C → CCC(=S)[CH:3]=[O:2].C[CH3:1] (loss of ethane): broken C1-O2, C3-H4; formed C1-H4; barrier 85.6 ± 0.6 kcal/mol, reaction energy 3.9 ± 0.6 kcal/mol

CC[C:3](=S)[CH2:2]OC[CH3:1] → CC[C:3](=S)[CH2:1]CO[CH3:2] (rearrangement): broken C1-H4, C2-C3; formed C1-C3, C2-H4; barrier 99.9 ± 0.6 kcal/mol, reaction energy 0.6 ± 0.6 kcal/mol


C(=[NH:1])[O:2][CH:3]1COCC[CH2:4]1 → C([NH2:1])=[O:2].C1C[CH:4]=[CH:3]CO1 (fragmentation): broken O2-C3, C4-H5; formed N1-H5; barrier 50.8 ± 0.6 kcal/mol, reaction energy 5.7 ± 0.6 kcal/mol

C1COCC([O:3][CH:2]=[NH:1])C1 → C1COCC([OH:3])C1.[N:1]#[CH:2] (loss of hydrogen cyanide): broken N1-H4, C2-O3; formed O3-H4; barrier 66.6 ± 0.6 kcal/mol, reaction energy 13.7 ± 0.6 kcal/mol

N=C[O:1][CH:2]1CCCO[CH2:3]1 → C1CO[CH:3]=[CH:2]C1.N=C[OH:1] (fragmentation): broken O1-C2, C3-H4; formed O1-H4; barrier 68.3 ± 0.6 kcal/mol, reaction energy 11.9 ± 0.7 kcal/mol

C(=[NH:1])[O:2][CH:3]1CCCO[CH2:4]1 → C([NH2:1])=[O:2].C1CO[CH:4]=[CH:3]C1 (fragmentation): broken O2-C3, C4-H5; formed N1-H5; barrier 77.6 ± 0.6 kcal/mol, reaction energy 1.1 ± 0.7 kcal/mol

N=COC1C[CH2:1][CH2:2][O:3]C1 → N=COC(C[CH:1]=[CH2:2])C[OH:3] (rearrangement): broken C1-H4, C2-O3; formed O3-H4; barrier 84.6 ± 0.6 kcal/mol, reaction energy 14.2 ± 0.6 kcal/mol

N=CO[CH:1]1CCC[O:2][CH2:3]1 → N=CO[C:1](CCC[OH:2])=[CH2:3] (rearrangement): broken C1-H4, O2-C3; formed O2-H4; barrier 88.1 ± 0.6 kcal/mol, reaction energy 13.0 ± 0.6 kcal/mol